Isomers by computed energy, kJ/mol (gas phase, electronic energies; best shapes found; machine-learned potential, ±2 kJ/mol)

| isomer | energy |
|---|---|
| C=C(C)C(=C=C=S)CC | 0 |
| C=C(C)/C(C#CS)=C/C | 20 |
| CC[C@@]12C[C@]1(C)C2=C=S | 121 |

---

| isomer | energy |
|---|---|
| NC1BCCN=C1C=O | 0 |
| [NH3+]C1=[BH-]CCN=C1C=O | 25 |
| O[C@@H]1[NH2+][C@@H]2[BH-]=CCN=C12 | 185 |

---

| isomer | energy |
|---|---|
| C/N=C/C(S)OC | 0 |
| C=NCC(S)OC | 7 |
| CO[C@@H](S)[C@@H]1CN1 | 42 |

---

| isomer | energy |
|---|---|
| CCC(=N)C(O)CN | 0 |
| C/C=C(/N)C(O)CN | 26 |
| CC[C@@]1(N)NC[C@H]1O | 47 |

---

| isomer | energy |
|---|---|
| C=C(CF)C1(C)CP1 | 0 |
| C=C(CF)/C(C)=C/P | 5 |
| CC1=C(CF)CC1P | 29 |

---

| isomer | energy |
|---|---|
| CNC(N)=O | 0 |
| CNC(=N)O | 61 |
| C/N=C(/N)O | 74 |
| C[NH2+]C(=N)[O-] | 127 |